Calculated relative energies of isomers, kcal/mol (electronic energies, gas phase; best shapes found; from a machine-learned potential, ±0.6 kcal/mol)

C=NC(=C)C#CC  0.0
C=C=C1CN=C1C  3.7
C=C=C=C(C)N=C  10.7
CC1=NCCC#C1  19.0
C#CC1=C(C)N1C  52.8

CN[C@]12CC[Si@H](CS1)O2  0.0
C/N=C1\CC[SiH](CS)O1  2.8
CC/C(=N\C)O/[SiH]=C/S  45.3

C=C(C)/C(C)=C(\C)SC  0.0
C=C(C)/C(C)=C(/C)SC  1.0
CSC1(C)CC(C)=C1C  1.1

CC#CC(=S)CC  0.0
C=C(C#CC)CS  4.0
C=C=C=C(S)CC  13.0
CC#CC1(S)CC1  13.0
C/C=C1/SC12CC2  13.5
CC(S)=C=C1CC1  22.8

C=C1CC(=O)C=C=C(C)N1  0.0
CC1=[NH+]C(C)=C(C#C[O-])C1  6.8
C=C(C)/N=C(\C)C#CC=O  15.7
C=C(C)NC(C)=C=C=C=O  22.1

CO/C(C)=N/C1=P(S)=C1C  0.0
C=C(/N=C\C(C)=P\S)OC  7.4
C=C(N=C=C(C)PS)OC  13.7
CO/C(C)=N/C1=C(PS)C1  27.5
C=C([N+]#CC(C)P[S-])OC  35.0